Computed reactions and their energies (electronic energies, gas phase; relative to separate molecules; products apart, ions in contact; closed-shell steps only)

Reactions of COC/C(C)=C(/Br)OC
→ C=C(C)C(Br)OC.C=O: ΔE = 8.8 ± 0.6 kcal/mol
→ COCC(C)(C)C(=O)Br: ΔE = -31.1 ± 0.6 kcal/mol
→ CO[C@]1(Br)COC[C@@H]1C: ΔE = -20.9 ± 0.6 kcal/mol

---

Reactions of C1CCSNC1.NC(N)C[SiH3]
→ CCCCSN[SiH2]CC(N)N: ΔE = -31.1 ± 0.8 kcal/mol

---

Reactions of CC(N)SC(=S)N=O
→ C[C@H]1[NH2+][C@]([S-])(N=O)S1: ΔE = 17.9 ± 0.6 kcal/mol
→ CC(N)=S.ON=C=S: ΔE = -6.4 ± 0.6 kcal/mol
→ CC(NN=O)SC=S: ΔE = -3.7 ± 0.6 kcal/mol

---

Reactions of CCC1(C)CN=C(N)O1
→ CCC1(C)CNC(=N)O1: ΔE = 2.8 ± 0.6 kcal/mol
→ CCC(C)/C=N\C(N)=O: ΔE = 0.6 ± 0.6 kcal/mol
→ CCC(C)(O)CN=C=N: ΔE = 21.3 ± 0.6 kcal/mol
→ C=C(CC)CNC(N)=O: ΔE = -0.7 ± 0.6 kcal/mol

---

Reactions of COC1(Cl)COCS1
→ COC1=COCS1.Cl: ΔE = 22.8 ± 0.6 kcal/mol
→ CO/C(Cl)=C/OCS: ΔE = 21.6 ± 0.6 kcal/mol
→ CO[C@H]1SCO[C@H]1Cl: ΔE = 1.0 ± 0.6 kcal/mol
→ CSCOCC(=O)Cl: ΔE = -10.6 ± 0.6 kcal/mol

---

Reactions of C=CCC(=C)C(C)[SiH3]
→ C=C=C(C)[SiH3].C=CC: ΔE = 30.9 ± 0.6 kcal/mol
→ CC([SiH3])=C1CCCC1: ΔE = -18.4 ± 0.6 kcal/mol
→ C#C.C=C(C)C(C)[SiH3]: ΔE = 37.7 ± 0.6 kcal/mol
→ C#CC(C)[SiH3].C=CC: ΔE = 35.6 ± 0.6 kcal/mol

---

Reactions of C=C(C)OC(O)CCC
→ CC(C)=O.CCCC=O: ΔE = 0.9 ± 0.4 kcal/mol
→ C=C(C)O.CCCC=O: ΔE = 11.9 ± 0.4 kcal/mol
→ CC(C)=O.CC/C=C\O: ΔE = 9.4 ± 0.4 kcal/mol
→ C=C(C)O/C=C/CC.O: ΔE = 19.6 ± 0.4 kcal/mol
→ CCC[C@H]1OC[C@H](C)O1: ΔE = -4.1 ± 0.4 kcal/mol

---

Reactions of OCC(C=[OH+])CO
→ O=CC(CO)C[OH2+]: ΔE = -3.4 ± 0.3 kcal/mol
→ O.O=CC1C[OH+]C1: ΔE = 25.0 ± 0.3 kcal/mol
→ C=O.OC/C=C/[OH2+]: ΔE = 27.3 ± 0.3 kcal/mol

---

Reactions of CNC1N=CN1.O=C1CCCN1
→ CN([C@H]1N=CN1)[C@]1(O)CCCN1: ΔE = 4.3 ± 0.8 kcal/mol

---

Reactions of CCN1C=C1.Cc1cssc1=N
→ CC/N=C/[CH-]/[NH+]=c1\sscc1C: ΔE = -59.4 ± 0.9 kcal/mol

---

Reactions of COCCC(C)=S
→ C=COC.CC=S: ΔE = 24.5 ± 0.5 kcal/mol
→ C=C(S)CCOC: ΔE = 5.3 ± 0.5 kcal/mol
→ C=CC(C)=S.CO: ΔE = 14.2 ± 0.5 kcal/mol
→ COC/C=C(/C)S: ΔE = 3.4 ± 0.5 kcal/mol
→ CC1(S)CCOC1: ΔE = -13.8 ± 0.5 kcal/mol
→ C.S=C1CCOC1: ΔE = 3.4 ± 0.5 kcal/mol
→ C.CC(=S)CC=O: ΔE = 0.3 ± 0.5 kcal/mol
→ C=O.CCC(C)=S: ΔE = 8.8 ± 0.5 kcal/mol

---

Reactions of CC/C(=C/P)C(C)C
→ CCC(C=P)C(C)C: ΔE = 1.1 ± 0.6 kcal/mol
→ C.C/C=C(/C=P)CC: ΔE = 17.4 ± 0.6 kcal/mol